Calculated reactions, lowest barriers found (gas phase, no zero-point energy; reactants and products apart; from a machine-learned potential)

# CP1C[C@@](F)(Br)O[C@H]1F
→ Br.CP1C=C(F)OC1F: activation energy 183 ± 3 kJ/mol; ΔE +85 ± 3 kJ/mol
→ CP(Br)(=CF)CC(=O)F: activation energy 222 ± 3 kJ/mol; ΔE +41 ± 3 kJ/mol
→ C[C@H]1O[C@](F)(Br)CP1F: activation energy 233 ± 3 kJ/mol; ΔE -81 ± 3 kJ/mol
→ CP1C=C(Br)OC1F.F: activation energy 242 ± 3 kJ/mol; ΔE +72 ± 3 kJ/mol
→ CP(F)(=CF)CC(=O)Br: activation energy 263 ± 3 kJ/mol; ΔE +30 ± 3 kJ/mol
→ CP(/C=C(\F)Br)C(O)F: activation energy 367 ± 3 kJ/mol; ΔE +82 ± 3 kJ/mol
→ CP(C=O)CC(F)(F)Br: activation energy 368 ± 3 kJ/mol; ΔE +30 ± 3 kJ/mol

---

# CC(=C=O)N(C)C(Cl)OO
→ CC(=C(\[O-])Cl)/[N+](C)=C\OO: activation energy 68 ± 3 kJ/mol; ΔE +29 ± 3 kJ/mol
→ CC(=C=O)N(C)C(O)OCl: activation energy 111 ± 9 kJ/mol; ΔE -85 ± 3 kJ/mol
→ CC(=C=O)N(C)C=O.OCl: activation energy 134 ± 3 kJ/mol; ΔE -84 ± 3 kJ/mol

---

# CO/N=C(/S)Br.NC(O)C#CS
→ CON[C@@](S)(Br)C(=C=S)[C@@H](N)O: activation energy 73 ± 4 kJ/mol; ΔE -112 ± 4 kJ/mol
→ CON[C@@](S)(Br)C(=C=S)[C@H](N)O: activation energy 76 ± 4 kJ/mol; ΔE -115 ± 4 kJ/mol
→ CON(C(=S)Br)/C(=C/S)C(N)O: activation energy 101 ± 4 kJ/mol; ΔE -159 ± 4 kJ/mol
→ CON(C(=S)Br)/C(S)=C/C(N)O: activation energy 108 ± 4 kJ/mol; ΔE -145 ± 4 kJ/mol
→ CON(C(=C=S)[C@@H](N)O)[C@H](S)Br: activation energy 113 ± 4 kJ/mol; ΔE -80 ± 4 kJ/mol
→ CON(C(=S)Br)[C@@H]([C]S)[C@@H](N)O: activation energy 120 ± 4 kJ/mol; ΔE +23 ± 4 kJ/mol
→ CON[C@@](S)(Br)SC#C[C@H](N)O: activation energy 136 ± 4 kJ/mol; ΔE -41 ± 4 kJ/mol
→ CON(C(=S)Br)[C@@H]([C]S)[C@H](N)O: activation energy 138 ± 4 kJ/mol; ΔE +28 ± 4 kJ/mol

---

# CC(=O)[C@@H]1NO[C@H]1C
→ CC(=O)C=N.CC=O: activation energy 164 ± 9 kJ/mol; ΔE -129 ± 2 kJ/mol
→ C=CC(NO)C(C)=O: activation energy 265 ± 2 kJ/mol; ΔE -20 ± 2 kJ/mol
→ C/C(O)=C1\NOC1C: activation energy 287 ± 2 kJ/mol; ΔE +56 ± 2 kJ/mol
→ CC(=O)C(=N)C(C)O: activation energy 335 ± 2 kJ/mol; ΔE -207 ± 2 kJ/mol